Substituent effects on [R]COC(=O)OC with ethanol (addition), calculated (electronic energies, gas phase; relative to separate molecules; lowest routes found; ±0.5 kcal/mol)

R = methylsulfonyl: CCO.COC(=O)OCS(C)(=O)=O → CCOC(O)(OC)OCS(C)(=O)=O

barrier relative to R = H, reaction energy (kcal/mol)
R = hydroxymethyl, +1.9, +4.3
R = methylsulfinyl, +1.6, +5.4
R = aminomethyl, +0.5, +3.7
R = chloro, +0.7, +0.8
R = isopropenyl, +0.4, +2.8
R = cyclobutyl, -0.5, +3.2
R = H, 0.0, +3.5
R = cyclopropyl, +1.5, +4.8
R = oxiranyl, +0.3, +1.7
R = bromo, +0.7, +1.7
R = methylsulfonyl, +3.1, +1.8
(R = H: 41.1 kcal/mol)